Isomers by computed energy, eV (gas phase, no zero-point energy; best shapes found; from a machine-learned potential, ±0.014 eV)

CO[C@H]1C[C@H](C)[C@H](C(=O)O)C1  0.00
COCC[C@H]1C(=O)OC[C@H]1C  0.45
C=C(C)C(CCOC)C(=O)O  0.74
C=C1CC(O)(O)C1CCOC  2.09

CCCCOC(=O)O  0.00
O=C(O)CCCCO  0.27
OC1CCCC1(O)O  0.58
OC[C@H]1CC[C@@H](O)O1  0.86
OCCCC=C(O)O  1.40